[R]CC(=O)F with ethanol (addition): computed barriers for 19 substituents R (gas phase, no zero-point energy; relative to separate molecules; lowest routes found; from a machine-learned potential, ±0.7 kcal/mol)

R = isopropyl: CC(C)CC(=O)F.CCO → CCOC(O)(F)CC(C)C

barrier, kcal/mol
CCO.O=CCC(=O)F → CCOC(O)(F)CC=O: 32.6
CC#CCC(=O)F.CCO → CC#CCC(O)(F)OCC: 32.6
CCO.O=C(F)CCl → CCOC(O)(F)CCl: 32.9
CCO.O=C(F)Cc1cccs1 → CCOC(O)(F)Cc1cccs1: 33.5
CCO.O=C(F)CO → CCOC(O)(F)CO: 34.2
CCO.O=C(F)CC1CC1 → CCOC(O)(F)CC1CC1: 34.5
CCO.O=C(F)CS → CCOC(O)(F)CS: 34.7
CC(=O)F.CCO → CCOC(C)(O)F: 34.8
C=C(C)CC(=O)F.CCO → C=C(C)CC(O)(F)OCC: 34.8
CCO.O=C(F)CC(F)F → CCOC(O)(F)CC(F)F: 34.9
CCO.CSCC(=O)F → CCOC(O)(F)CSC: 35.1
CCO.CN(C)CC(=O)F → CCOC(O)(F)CN(C)C: 35.3
CCO.O=C(F)CC1CCC1 → CCOC(O)(F)CC1CCC1: 35.6
CC(C)CC(=O)F.CCO → CCOC(O)(F)CC(C)C: 35.9
CCO.CP(C)CC(=O)F → CCOC(O)(F)CP(C)C: 36.3
CCO.NCCC(=O)F → CCOC(O)(F)CCN: 36.8
CC(=O)OCC(=O)F.CCO → CCOC(O)(F)COC(C)=O: 38.1
CCO.O=C(O)CCC(=O)F → CCOC(O)(F)CCC(=O)O: 39.0
CCO.O=C(F)CB(O)O → CCOC(O)(F)CB(O)O: 39.3